Retro-[4+2] cycloaddition, calculated barrier and reaction energy (electronic energies, gas phase; products apart; closed-shell steps only; machine-learned potential, ±2 kJ/mol)

barrier, reaction energy in kJ/mol
COC1=C(SC)ONCO1>>C=N.COC(=O)C(=O)SC  80  -204
CC1=CSCON1CCl>>C/C(C=S)=N\CCl.C=O  82  -11
CC1=CPCCC1>>C=C.C=C(C)C=P  249  192
FC1CN=CSC1>>C=CF.C=NC=S  249  191
C=NC1=C=NCCC1=O>>C=C=O.C=NC#CN=C  256  157
O=C1C=CCC(Br)=N1>>C=CC=C=O.N#CBr  275  192